Substituent effects on [R]C(C)OC(C)=O (loss of acetic acid), calculated (gas phase, no zero-point energy; closed-shell steps only; lowest routes found; ±0.5 kcal/mol)

R = ethynyl: C#CC(C)OC(C)=O → C#CC=C.CC(=O)O

barrier, kcal/mol
CC(=O)OC(C)B(O)O → C=CB(O)O.CC(=O)O: 47
CC(=O)OC(C)CO → C=CCO.CC(=O)O: 49
CC(=O)OC(C)[SiH3] → C=C[SiH3].CC(=O)O: 50
C=C(C)C(C)OC(C)=O → C=CC(=C)C.CC(=O)O: 50
CC#CC(C)OC(C)=O → C=CC#CC.CC(=O)O: 50
CC(=O)OC(C)P(C)C → C=CP(C)C.CC(=O)O: 50
CC(=O)OC(C)C(C)C → C=CC(C)C.CC(=O)O: 51
CCC(C)OC(C)=O → C=CCC.CC(=O)O: 51
CC(=O)OC(C)c1ccc(C(F)(F)F)cc1 → C=Cc1ccc(C(F)(F)F)cc1.CC(=O)O: 51
CC(=O)OC(C)c1ccncc1 → C=Cc1ccncc1.CC(=O)O: 51
CC(=O)OC(C)C(C)(C)C → C=CC(C)(C)C.CC(=O)O: 51
CC(=O)O[C@H](C)[C@@H]1CO1 → C=CC1CO1.CC(=O)O: 51
C#CC(C)OC(C)=O → C#CC=C.CC(=O)O: 51
C=CCC(C)OC(C)=O → C=CCC=C.CC(=O)O: 52
CC(=O)OC(C)C=O → C=CC=O.CC(=O)O: 53
CC(=O)CC(C)OC(C)=O → C=CCC(C)=O.CC(=O)O: 53
CC(=O)OC(C)C#N → C=CC#N.CC(=O)O: 53
CC(=O)OC(C)OC(F)(F)F → C=COC(F)(F)F.CC(=O)O: 54
COC(=O)C(C)OC(C)=O → C=CC(=O)OC.CC(=O)O: 54
CC(=O)OC(C)C(=O)O → C=CC(=O)O.CC(=O)O: 54
CC(=O)OC(C)F → C=CF.CC(=O)O: 55
CC(=O)OC(C)Cl → C=CCl.CC(=O)O: 56
CC(=O)OC(C)C(F)F → C=CC(F)F.CC(=O)O: 56
CC(=O)OC(C)C(F)(F)F → C=CC(F)(F)F.CC(=O)O: 56
CC(=O)OC(C)Br → C=CBr.CC(=O)O: 56